Isomers, calculated energies in kcal/mol (gas phase, no zero-point energy; best shapes found; from a machine-learned potential, ±0.6 kcal/mol)

| isomer | energy |
|---|---|
| N#Cc1ccc(-c2ncccc2N)cc1 | 0.0 |
| N#Cc1ccc(C2=NC=CCC2=N)cc1 | 28.9 |
| N#CC1=CC/C(=C2/N=CC=CC2=N)C=C1 | 47.1 |

| isomer | energy |
|---|---|
| C/C=C/B[C@@H](Cl)[C@H](C)O | 0.0 |
| C=CCB[C@@H](Cl)[C@H](C)O | 6.9 |
| C=CC(Cl)[B-]1([OH2+])CC1C | 11.8 |
| CC1[OH+][B-]2(CC2C)C1Cl | 14.3 |
| C[C@@H]1CB1[C@@H](Cl)[C@H](C)O | 16.6 |